Computed reactant, transition state and product (electronic energies, gas phase; ±0.5 kcal/mol)

C=C(C)C/C(C)=C\CC → C/C=C/C1(C)CC1(C)C

Reactant (Å):
C 0.7 -2.3 1.0
C 1.1 -1.4 0.1
C 1.4 -1.8 -1.3
C 1.4 -0.0 0.5
C 0.5 0.9 -0.4
C 1.2 1.6 -1.5
C -0.8 1.1 -0.1
C -1.6 0.5 1.0
C -3.0 1.1 1.1
H 0.6 -3.4 0.7
H 0.5 -2.1 2.0
H 1.3 -2.9 -1.5
H 2.5 -1.6 -1.6
H 0.8 -1.3 -2.0
H 2.4 0.2 0.3
H 1.1 0.1 1.5
H 2.0 2.3 -1.1
H 0.5 2.3 -2.1
H 1.7 0.9 -2.2
H -1.3 1.8 -0.8
H -1.0 0.6 1.9
H -1.6 -0.6 0.8
H -3.5 0.7 2.0
H -2.9 2.2 1.3
H -3.5 0.9 0.2

Transition state (Å), 44 kcal/mol above it:
C -0.0 -1.7 0.8
C 1.0 -1.1 0.0
C 1.5 -1.7 -1.3
C 1.6 0.2 0.5
C 0.6 1.0 -0.3
C 1.2 1.5 -1.6
C -0.7 1.1 -0.0
C -1.4 0.6 1.1
C -2.9 0.7 1.2
H -0.4 -2.7 0.4
H 0.1 -1.7 1.9
H 1.3 -2.7 -1.3
H 2.6 -1.5 -1.4
H 1.0 -1.2 -2.1
H 2.6 0.4 0.3
H 1.4 0.3 1.6
H 1.9 2.3 -1.4
H 0.4 2.0 -2.2
H 1.7 0.8 -2.2
H -1.3 1.5 -0.8
H -0.8 0.5 2.0
H -1.0 -0.9 0.8
H -3.3 -0.1 1.8
H -3.1 1.7 1.7
H -3.4 0.7 0.3

Product (Å), at 5 kcal/mol:
C -0.3 -2.0 0.2
C 0.8 -1.1 -0.3
C 1.6 -1.8 -1.3
C 1.4 -0.2 0.7
C 0.5 0.4 -0.3
C 1.1 1.2 -1.5
C -0.8 0.9 0.0
C -1.2 1.3 1.2
C -2.6 1.9 1.5
H -1.0 -2.3 -0.6
H 0.1 -2.9 0.7
H 2.0 -2.7 -0.9
H 2.5 -1.2 -1.6
H 1.1 -2.0 -2.2
H 2.5 0.0 0.6
H 1.0 -0.2 1.7
H 1.2 2.2 -1.2
H 0.5 1.1 -2.4
H 2.1 0.9 -1.7
H -1.6 0.9 -0.8
H -0.5 1.3 2.0
H -0.9 -1.5 1.0
H -3.1 1.3 2.3
H -2.5 2.9 1.9
H -3.2 1.9 0.6

Bond lengths, start to saddle to product (Å; atoms in order): C8–H22 1.09, 1.51, 2.89; C1–H22 2.94, 1.29, 1.09; C2–C5 2.52, 2.15, 1.52


C=CCOC/C=C/COC → C=CC=O.C=CCCOC

Reactant (Å):
C 0.3 0.6 -3.2
C -0.7 -0.2 -3.0
C -1.9 0.2 -2.1
O -1.8 1.5 -1.6
C -1.6 1.5 -0.2
C -0.3 0.9 0.3
C -0.3 -0.1 1.1
C 1.0 -0.8 1.6
O 1.1 -0.7 3.0
C 2.2 -1.3 3.5
H 1.1 0.2 -3.9
H 0.3 1.6 -2.8
H -0.8 -1.2 -3.4
H -2.8 0.1 -2.7
H -2.0 -0.6 -1.3
H -2.5 1.0 0.3
H -1.7 2.5 0.1
H 0.6 1.3 -0.2
H -1.2 -0.6 1.5
H 1.9 -0.3 1.1
H 1.0 -1.8 1.3
H 3.2 -0.9 3.0
H 2.2 -1.2 4.5
H 2.2 -2.4 3.2

Transition state (Å), 44 kcal/mol above it:
C 0.6 0.9 -2.8
C -0.3 -0.1 -2.5
C -1.5 0.1 -1.7
O -1.9 1.3 -1.5
C -1.5 2.0 0.2
C -0.4 1.3 0.6
C -0.6 -0.1 0.8
C 0.5 -1.0 1.0
O 0.8 -1.0 2.4
C 1.9 -1.8 2.7
H 1.5 0.7 -3.3
H 0.4 1.9 -2.5
H -0.0 -1.2 -2.8
H -2.3 -0.6 -1.8
H -1.0 -0.3 -0.5
H -2.5 1.8 0.6
H -1.4 3.1 -0.1
H 0.6 1.7 0.4
H -1.6 -0.4 1.2
H 1.4 -0.7 0.4
H 0.3 -2.0 0.7
H 2.8 -1.6 2.2
H 2.1 -1.7 3.8
H 1.6 -2.9 2.5

Product (Å), at -1 kcal/mol:
C -0.7 1.1 -3.3
C -1.4 -0.1 -3.2
C -2.4 -0.3 -2.2
O -2.8 0.5 -1.3
C -0.0 2.2 0.2
C 0.8 1.1 0.2
C 0.3 -0.3 0.3
C 1.0 -1.1 1.3
O 0.7 -0.6 2.6
C 1.3 -1.4 3.6
H -0.0 1.3 -4.0
H -0.9 1.8 -2.5
H -1.3 -0.9 -4.0
H -2.9 -1.3 -2.2
H 0.5 -0.8 -0.7
H -1.1 2.1 0.3
H 0.4 3.2 0.2
H 1.9 1.3 0.2
H -0.8 -0.3 0.4
H 2.1 -1.1 1.1
H 0.7 -2.2 1.2
H 2.4 -1.4 3.5
H 1.0 -1.0 4.5
H 1.0 -2.4 3.6

Changing bonds at start, saddle and product (Å; atoms numbered as listed): C3–H15 1.10, 1.35, 3.31; O4–C5 1.42, 1.85, 3.59; C7–H15 3.05, 1.38, 1.09


ON1[C@@H]2CC=C[C@@H]21 → O=NC1C=CCC1

Reactant (Å):
O -0.2 -1.6 1.3
N 0.3 -1.6 -0.0
C -0.4 -0.7 -1.0
C -1.3 0.4 -0.4
C -0.5 1.2 0.4
C 0.9 0.8 0.4
C 1.0 -0.4 -0.5
H -0.7 -0.8 1.4
H -0.7 -1.1 -1.9
H -2.4 0.4 -0.5
H -0.9 2.0 1.0
H 1.5 1.6 -0.1
H 1.3 0.6 1.3
H 1.8 -0.6 -1.1

Transition state (Å), 27 kcal/mol above it:
O -0.5 -1.3 -1.3
N -1.3 -1.0 -0.4
C -0.6 -0.3 1.2
C 0.8 -0.5 1.0
C 1.2 0.1 -0.2
C 0.1 1.0 -0.6
C -1.1 0.4 0.0
H 0.6 -0.9 -1.0
H -1.1 -0.7 2.0
H 1.5 -1.1 1.6
H 2.2 0.2 -0.5
H 0.3 2.0 -0.2
H -0.1 1.1 -1.7
H -2.0 1.0 0.2

Product (Å), at -10 kcal/mol:
O -1.4 -1.2 -1.7
N -1.9 -0.9 -0.6
C -0.5 -0.4 1.3
C 0.8 -0.5 1.1
C 1.3 0.1 -0.2
C 0.1 0.8 -0.7
C -1.1 0.2 0.0
H 1.6 -0.7 -0.9
H -1.1 -0.7 2.1
H 1.5 -1.0 1.8
H 2.2 0.7 -0.1
H 0.2 1.9 -0.5
H -0.1 0.7 -1.8
H -1.9 1.0 0.3

Bond lengths, start to saddle to product (Å; atoms in order): O1–H8 0.97, 1.27, 3.16; N2–C3 1.49, 1.88, 2.40; C5–H8 2.23, 1.34, 1.09